Calculated reactions (electronic energies, gas phase; relative to separate molecules; machine-learned potential, ±0.7 kcal/mol)

C[NH:1][C:2](C)(OOCN)[F:3]>>C/[N:1]=[C:2](/C)OOCN.[FH:3]
broken N1–H4, C2–F3; formed F3–H4
Ea = 40 kcal/mol

CNC(C)(F)O[O:1][CH2:2][NH2:3]>>CNC(C)(F)O[OH:1].[CH2:2]=[NH:3]
broken O1–C2, N3–H4; formed O1–H4
Ea = 56 kcal/mol

C[NH:1][C:2](C)(F)[O:3]OCN>>C/[N:1]=[C:2](/C)F.NCO[OH:3]
broken N1–H4, C2–O3; formed O3–H4
Ea = 56 kcal/mol

* * *

C/[C:3](S)=C(/O)[NH2:4].CCN(O)[CH:1]=[NH:2]>>CCN(O)[C@@H:1]([NH2:2])[C@@:3](C)(S)C(O)=[NH:4]
broken N4–H5; formed C1–C3, N2–H5
Ea = 26 kcal/mol

C/C(S)=C(/O)[NH2:3].CCN(O)[CH:1]=[NH:2]>>CCN(O)[CH:1]([NH2:2])[NH:3]/C(O)=C(\C)S
broken N3–H4; formed C1–N3, N2–H4
Ea = 36 kcal/mol